Loss of ammonia, calculated (gas phase, no zero-point energy; products apart; closed-shell steps only; ±0.6 kcal/mol)

reaction energy, barrier in kcal/mol
- CNC1(N)C=CCCC1 → C/N=C1/C=CCCC1.N: 6.8, 60.7
- C[C@](S)(/C=C/N)[C@H](N)O → CC(S)(C=O)/C=C/N.N: 11.6, 45.2
- CCCC(N)(O)[SiH](C)C → CCCC(=O)[SiH](C)C.N: 8.0, 40.4
- C/C=C(\CC)NCN → C=N/C(=C/C)CC.N: 14.3, 55.0
- CC(=N)CN(C)N → C/N=C/C(C)=N.N: -14.3, 64.1
- CC(=N)[C@](C)(N)[C@@H](C)N → C=CC(C)(N)C(C)=N.N: 18.3, 72.5
- C[SiH]([SiH3])/C=C/N → C#C[SiH](C)[SiH3].N: 27.5, 71.7
- CCC(C)(O)SN(N)P → CCC(C)(O)SN=P.N: -12.2, 47.2
- C=C(C)C(N)CNN → C=C(C)C(N)C=N.N: -13.5, 65.6
- CN1CCCCC1(C)N → C=C1CCCCN1C.N: 13.5, 76.1
- C[C@H](N)[C@@H](Br)CCBO → C=CC(Br)CCBO.N: 17.8, 71.0
- C[C@H](Br)[C@@](C)(CO)[C@H](N)O → C[C@H](Br)[C@](C)(C=O)CO.N: 7.8, 40.9